Calculated relative energies of isomers, kcal/mol (gas phase, electronic energies; best shapes found; machine-learned potential, ±0.6 kcal/mol)

| isomer | energy |
|---|---|
| CCC1C=CC(C)=N1 | 0.0 |
| CCC=C=CC(C)=N | 29.0 |
| C/C(N)=C/C1=CC1C | 45.7 |
| CCCC1=CC(C)=N1 | 57.4 |